[R]C=CC(=O)OC with ozone (addition): calculated barriers against R (gas phase, electronic energies; relative to separate molecules; lowest routes found; machine-learned potential)

R = dihydroxyboryl: COC(=O)/C=C/B(O)O.O=[O+][O-] → O=C(/C=C/B(O)O)OCOOO

barrier, kcal/mol
COC(=O)/C=C/NC(C)=O.O=[O+][O-] → CC(=O)N/C=C/C(=O)OCOOO: 25.6 ± 2.2
COC(=O)/C=C/P(C)C.O=[O+][O-] → CP(C)/C=C/C(=O)OCOOO: 25.7 ± 2.2
COC(=O)/C=C/C1CO1.O=[O+][O-] → O=C(/C=C/C1CO1)OCOOO: 26.0 ± 2.1
COC(=O)/C=C/Oc1ccccc1.O=[O+][O-] → O=C(/C=C/Oc1ccccc1)OCOOO: 26.5 ± 2.1
COC(=O)/C=C/B(O)O.O=[O+][O-] → O=C(/C=C/B(O)O)OCOOO: 26.6 ± 2.2
COC(=O)/C=C/C(C)=O.O=[O+][O-] → CC(=O)/C=C/C(=O)OCOOO: 26.9 ± 2.1
COC(=O)/C=C/CF.O=[O+][O-] → O=C(/C=C/CF)OCOOO: 27.2 ± 2.2
COC(=O)/C=C/CCO.O=[O+][O-] → O=C(/C=C/CCO)OCOOO: 29.0 ± 2.1
COC(=O)/C=C/S(C)=O.O=[O+][O-] → CS(=O)/C=C/C(=O)OCOOO: 29.4 ± 2.2